[1,3] shift of a group: 6 computed examples (gas phase, no zero-point energy)

barrier, reaction energy in kcal/mol
O=C1[C@@H](N=S)[C@]1(F)Br>>O=C1SN=CC1(F)Br  7.6 ± 2.1  -71.8 ± 2.1
O=C1C(F)=C2CC1CN2>>N=C1C[C@@H]2C[C@@]1(F)C2=O  27.4 ± 2.1  -45.4 ± 0.7
C/C(CCS)=C1\CO1>>CC1(CCS)CC1=O  28.8 ± 2.1  -10.4 ± 0.6
CC=C=C=C(C)C1(Cl)OCS1>>CC=C=C1SCOC(Cl)=C1C  31.2 ± 2.1  -29.2 ± 0.8
O=C1C[C@@H](F)[C@@]2(F)C(=O)N12>>O=C1C[C@@H](F)[C@@]2(F)OC2=N1  38.1 ± 0.9  26.4 ± 0.7
CC#C[C@@H](OC)[Si@@H](C)Cl>>COC=C=C(C)[SiH](C)Cl  44.3 ± 0.7  -5.5 ± 0.6